Isomers by computed energy, kcal/mol (gas phase, no zero-point energy; best shapes found; from a machine-learned potential, ±0.6 kcal/mol)

isomer,energy
CC1(C)COC(=N)C1,0.0
C=C(C)CC(=O)NC,1.7
COC1=NCC(C)C1,7.7
C=C(C)CC(=N)OC,18.4
COC1=NC(C)(C)C1,25.0

isomer,energy
C=NOC(=P)CCC,0.0
C[C@@H]1C[C@]12ONCP2,2.5
C=NO[C@@]1(P)C[C@H]1C,11.0